Isomers, calculated energies in kcal/mol (electronic energies, gas phase; best shapes found; ±0.6 kcal/mol)

isomer,energy
O=NOC(=O)/C=C/CO,0.0
O=C(/C=C/CO)[N+](=O)[O-],11.8
O=C=CC(CO)ON=O,13.3